Retro-[4+2] cycloaddition, calculated barrier and reaction energy (electronic energies, gas phase; products apart; closed-shell steps only)

barrier, reaction energy in kJ/mol
NC1=C=NC(NO)OC1 → C=C(N)C#N.O=CNO: 67 ± 3, -187 ± 3
C#C/C=C1/N=C=NCO1 → C#CC=C=NC#N.C=O: 70 ± 3, +57 ± 3
CC1C2=C1N(N)SCC2 → C=C1/C(=N/N)C1C.C=S: 113 ± 3, +64 ± 3
FC1=NCSCO1 → C=NC(=O)F.C=S: 129 ± 2, +104 ± 2
NC1=C=NC(NO)OC1 → C=O.NC#C/N=C\NO: 144 ± 3, +58 ± 3
OC1NC2=C(CCC2)CO1 → C=C1CCCC1=N.O=CO: 150 ± 3, +28 ± 3
CC1=C=C(C(C)S)OCC1 → C=C.CC#CC(=O)C(C)S: 153 ± 3, +20 ± 3
CC1=C=C(C(C)S)OCC1 → C=C(C)C#CC(C)S.C=O: 166 ± 3, +44 ± 3
CC1=C(Cl)CCCO1 → C=C.C=C(Cl)C(C)=O: 223 ± 2, +123 ± 2
BC#CC1(Cl)C=NOCN1C → BC#C/C(Cl)=C/N=O.C=NC: 237 ± 3, +178 ± 9